Easiest reactions found, calculated (electronic energies, gas phase; reactants and products apart; closed-shell steps only; ±4 kJ/mol)

Reactions of CC(=O)O.O=[N+]([O-])OCB(O)O
- CC(=O)O[N+](=O)[O-].OCB(O)O: reaction energy 58 kJ/mol, activation energy 180 kJ/mol
- CC1(O)OON(OCB(O)O)O1: reaction energy 276 kJ/mol, activation energy 296 kJ/mol